Easiest reactions found, calculated (gas phase, electronic energies; products apart; closed-shell steps only)

From [SiH3]N(S)C1CC1

| product | barrier (kcal/mol) | reaction energy (kcal/mol) |
|---|---|---|
| C1CC1N1[SiH2]S1.[H][H] | 58 ± 1 | +25 ± 1 |
| [SiH3]CC/C=N/S | 63 ± 1 | -2 ± 1 |
| [SiH3]N1CC1CS | 67 ± 1 | -6 ± 1 |
| CC[CH-][N+](=[SiH2])S | 68 ± 1 | +22 ± 1 |
| C=CCN([SiH3])S | 68 ± 1 | -5 ± 1 |
| C=C(C)N([SiH3])S | 71 ± 2 | -11 ± 1 |
| [SiH3][NH+](S)C1[CH-]C1 | 83 ± 1 | +79 ± 1 |

From C=C1OC(=C)C1Br

| product | barrier (kcal/mol) | reaction energy (kcal/mol) |
|---|---|---|
| C=C1C=C(CBr)O1 | 50 ± 2 | +6 ± 1 |
| C=C1CC(=O)C1Br | 61 ± 2 | -13 ± 1 |
| C=C(Br)C1OC1=C | 68 ± 1 | +14 ± 1 |
| C=C=CBr.C=C=O | 69 ± 1 | +22 ± 1 |
| C=C1O[C@H]2C[C@@]12Br | 76 ± 1 | +17 ± 1 |
| C=C1[OH+]C([CH2-])=C1Br | 92 ± 1 | +64 ± 1 |
| BrC1[C@]23CC[C@@]12O3 | 97 ± 2 | +46 ± 1 |

From CC(=N)C(C)OC(C)C

| product | barrier (kcal/mol) | reaction energy (kcal/mol) |
|---|---|---|
| C/C=C(/C)N.CC(C)=O | 55 ± 1 | +5 ± 1 |
| C=C(N)C(C)OC(C)C | 70 ± 1 | +5 ± 1 |
| C.CC(C)OC(C)C#N | 103 ± 1 | +7 ± 1 |

From C=C(C)C(=O)C(C)N=O

| product | barrier (kcal/mol) | reaction energy (kcal/mol) |
|---|---|---|
| C/C=N/OCC(C)=C=O | 38 ± 2 | -2 ± 1 |
| C=C1CONC(C)C1=O | 40 ± 1 | -12 ± 1 |
| C=CC(=O)C(=C)C.N=O | 46 ± 1 | +27 ± 2 |
| CC1=NOC(C)(C)C1=O | 53 ± 1 | -36 ± 1 |
| C=C(C)/C(O)=C(\C)N=O | 55 ± 1 | -2 ± 1 |
| C=C(C)C1(O)ON=C1C | 58 ± 1 | -1 ± 1 |